Calculated reactions, lowest barriers found (gas phase, electronic energies; reactants and products apart; closed-shell steps only; ±0.6 kcal/mol)

CC(C)[SiH2]Cl.CP(C)C

| product | reaction energy (kcal/mol) | barrier (kcal/mol) |
|---|---|---|
| CP(C)Cl.C[SiH2]C(C)C | 12.3 | 69.3 |
| C.CC(C)[SiH](Cl)P(C)C | -11.7 | 80.4 |